Computed reactions and barriers (gas phase, no zero-point energy; products apart; machine-learned potential, ±4 kJ/mol)

FC(F)(F)[C@@H:3](C=[CH2:4])[O:2]/C=[CH:1]/[C@H]1CO1>>FC(F)(F)/[CH:3]=C\[CH2:4][C@H:1](C=[O:2])[C@H]1CO1
broken O2-C3; formed C1-C4
barrier 138 kJ/mol, energy change -72 kJ/mol

C=C[C@@H](O/C=[CH:1]/[C@H:2]1C[O:3]1)C(F)(F)F>>C=CC(OC=[C:1]=[CH:2]C[OH:3])C(F)(F)F
broken C1-H4, C2-O3; formed O3-H4
barrier 312 kJ/mol, energy change +10 kJ/mol

C=C[C@@H:1](O/C=C/[C@H]1CO1)[C:2](F)(F)[F:3]>>C=C[C:1](O/C=C/C1CO1)=[C:2](F)F.[FH:3]
broken C1-H4, C2-F3; formed F3-H4
barrier 340 kJ/mol, energy change +113 kJ/mol

---

FC(F)/[CH:1]=C/[O:2][CH:3](C=[CH2:4])C(F)F>>FC(F)[CH:1](C=[O:2])[CH2:4]/C=[CH:3]/C(F)F
broken O2-C3; formed C1-C4
barrier 125 kJ/mol, energy change -74 kJ/mol

C=[CH:4][CH:3](C(F)F)[O:2]/C=[CH:1]/C(F)F>>C=[C:4]=[CH:3]C(F)F.FC(F)[CH2:1]C=[O:2]
broken O2-C3, C4-H5; formed C1-H5
barrier 249 kJ/mol, energy change +74 kJ/mol

C=CC(C(F)F)[O:3]/[CH:2]=[CH:1]/C(F)F>>C=CC(C(F)F)[OH:3].FC(F)[C:1]#[CH:2]
broken C1-H4, C2-O3; formed O3-H4
barrier 352 kJ/mol, energy change +146 kJ/mol

---

CN[C:4](=C=[N:3][CH2:2]C(C)=[CH2:1])NS>>CN[C:4](C#[N:3])(NS)[CH2:1]C(C)=[CH2:2]
broken C2-N3; formed C1-C4
barrier 63 kJ/mol, energy change -149 kJ/mol

C=C(C)CN=[C:1]=C(NS)[NH:2]C>>C=C(C)C/N=[CH:1]/C(NS)=[N:2]/C
broken N2-H3; formed C1-H3
barrier 157 kJ/mol, energy change -115 kJ/mol

CNC(=C=NC[C:2](C)=[CH2:1])[NH:3]S>>CNC1=C=NC[CH:2](C)[CH2:1][N:3]1S
broken N3-H4; formed C1-N3, C2-H4
barrier 353 kJ/mol, energy change -8 kJ/mol